Calculated reactions (gas phase, no zero-point energy; relative to separate molecules; from a machine-learned potential)

{
 "reactant": "CC1CC1=S.N=CC(=O)SN",
 "reactions_kcal_mol": [
  {
   "product": "C[C@@H]1C=C1S[C@H](N)C(=O)SN",
   "barrier": 26.2,
   "error": 0.8,
   "type": "addition"
  },
  {
   "product": "C[C@@H]1C[C@@]12OC(SN)=CNS2",
   "barrier": 28.4,
   "error": 0.8,
   "type": "[4+2] cycloaddition"
  },
  {
   "product": "C[C@@H]1C=C1S[C@](O)(C=N)SN",
   "barrier": 38.5,
   "error": 0.8,
   "type": "addition"
  },
  {
   "product": "CC1=C(SOC(C=N)SN)C1",
   "barrier": 61.6,
   "error": 0.8,
   "type": "addition"
  }
 ]
}

* * *

{
 "reactant": "N=C=C(CCCl)N=S",
 "reactions_kcal_mol": [
  {
   "product": "ClCCc1[c-][nH+]sn1",
   "barrier": 6.5,
   "error": 2.1,
   "type": "ring closure (ring of 5)"
  },
  {
   "product": "N#CC(CCCl)N=S",
   "barrier": 49.4,
   "error": 2.1
  }
 ]
}